Loss of hydrogen chloride, calculated barrier and reaction energy (gas phase, electronic energies; products apart; closed-shell steps only; from a machine-learned potential, ±0.6 kcal/mol)

(barrier, reaction energy; kcal/mol)
- CC[C@@H](OC)[C@@H](C)NCCl → C=N[C@H](C)[C@@H](CC)OC.Cl: 23.3, 17.2
- O=C(Cl)CC1CN1 → Cl.O=C1CC2CN12: 65.8, 24.3
- CCC(C)(Cl)SSPO → C/C=C(/C)SSPO.Cl: 41.8, 14.6
- C/C=C(/Cl)C1CS1 → CC#CC1CS1.Cl: 69.2, 27.2
- CN[C@@H](CO)[C@](O)(Cl)CO → CNC(CO)C(=O)CO.Cl: 32.0, 7.5
- CC(C)[C@@H](C)[C@@H](C)CCl → C=C(C)C(C)C(C)C.Cl: 58.6, 16.4
- C/C=C(\N)C(N)(Cl)CC → C/C=C(\N)C(=N)CC.Cl: 20.9, 13.3
- CC(C)(O)/N=C/C(O)Cl → CC(C)(O)N=C=CO.Cl: 57.4, 35.8
- C/C(N)=N\C(=S)C(N)Cl → C/C(N)=N\C(=S)C=N.Cl: 22.7, 19.2
- CC1=C([C@@H](N)C#N)[C@@H](Cl)C1 → CC1=C(C(N)C#N)C=C1.Cl: 66.4, 56.8
- C/C(=C\O)CC(N)Cl → C/C(=C\O)CC=N.Cl: 22.9, 19.2
- CCC1(Cl)OC=C(C)S1 → C/C=C1\OC=C(C)S1.Cl: 27.1, 16.9